Easiest reactions found, calculated (gas phase, no zero-point energy; reactants and products apart; closed-shell steps only; from a machine-learned potential)

{"reactant": "B[Si](O)(OC)C(=C)C", "reactions_kj_mol": [{"product": "CO[Si@]1(O)BC[C@@H]1C", "barrier": 101, "reaction_energy": -18, "error": 2}, {"product": "C=C(C)[Si]1(OC)BO1.[H][H]", "barrier": 195, "reaction_energy": 53, "error": 2, "type": "loss of hydrogen"}]}

---

{"reactant": "Cc1cccp1C.FC1CN1S", "reactions_kj_mol": [{"product": "CP1CC=C[C@]1(C)SN1C[C@H]1F", "barrier": 133, "reaction_energy": -84, "error": 9, "type": "addition"}, {"product": "CP1CC=C[C@]1(C)[C@@]1(F)CN1S", "barrier": 218, "reaction_energy": -84, "error": 4, "type": "addition"}]}

---

{"reactant": "CN1O[C@H]2[C@@H]1N2C", "reactions_kj_mol": [{"product": "C/N=C/N(C)C=O", "barrier": 120, "reaction_energy": -383, "error": 9}, {"product": "C/N=C\\N(C)C=O", "barrier": 132, "reaction_energy": -347, "error": 9}, {"product": "CN1[C]ON(C)C1", "barrier": 233, "reaction_energy": -97, "error": 2}, {"product": "C=NC1CON1C", "barrier": 283, "reaction_energy": -77, "error": 2}]}

---

{"reactant": "CN(N)/C(S)=C/C#CN", "reactions_kj_mol": [{"product": "CN(N)C(=S)C=C=CN", "barrier": 100, "reaction_energy": -65, "error": 3, "type": "[1,5] hydrogen shift"}, {"product": "C[NH+](N)/C([S-])=C/C#CN", "barrier": 137, "reaction_energy": 60, "error": 3, "type": "[1,3] hydrogen shift"}, {"product": "CN(N)C(S)C=C=C=N", "barrier": 335, "reaction_energy": 40, "error": 3, "type": "[1,5] hydrogen shift"}]}

---

{"reactant": "C=NBC(=C)N.C[C@H]1C[C@H]1SP", "reactions_kj_mol": [{"product": "C=NB(C(=C)N)[C@H](C)[C@@H](C)SP", "barrier": 230, "reaction_energy": -164, "error": 4}, {"product": "C=NB[C@@](C)(N)[C@]1(C)C[C@H]1SP", "barrier": 316, "reaction_energy": -75, "error": 9, "type": "addition"}]}

---

{"reactant": "CCC(S)(CO)CCl", "reactions_kj_mol": [{"product": "C/C=C(\\CO)CCl.S", "barrier": 273, "reaction_energy": 90, "error": 2, "type": "loss of hydrogen sulfide"}, {"product": "CC/C(=C/O)CCl.S", "barrier": 283, "reaction_energy": 74, "error": 3, "type": "loss of hydrogen sulfide"}, {"product": "CCC(=S)CO.CCl", "barrier": 335, "reaction_energy": 80, "error": 2, "type": "loss of chloromethane"}, {"product": "C=O.CCC(S)CCl", "barrier": 408, "reaction_energy": 85, "error": 2, "type": "loss of formaldehyde"}, {"product": "CCC(O)(S)CCCl", "barrier": 430, "reaction_energy": -7, "error": 2}, {"product": "O.SC1(CCl)CCC1", "barrier": 452, "reaction_energy": 68, "error": 9, "type": "loss of water"}]}

---

{"reactant": "C=CC/C(C)=C\\N", "reactions_kj_mol": [{"product": "CC/C=C(/C)C=N", "barrier": 275, "reaction_energy": -23, "error": 2}]}

---

{"reactant": "CC1=C(C)N=NC1", "reactions_kj_mol": [{"product": "CC1=NN=CC1C", "barrier": 117, "reaction_energy": -10, "error": 2, "type": "[1,5] hydrogen shift"}, {"product": "Cc1c[nH]nc1C", "barrier": 123, "reaction_energy": -102, "error": 2, "type": "[1,5] hydrogen shift"}, {"product": "CC1=C(C)C1.N#N", "barrier": 253, "reaction_energy": 4, "error": 9, "type": "loss of nitrogen"}, {"product": "C=C1CNN=C1C", "barrier": 362, "reaction_energy": 6, "error": 2, "type": "[1,5] hydrogen shift"}]}

---

{"reactant": "C/C=C1\\CSOCC1C", "reactions_kj_mol": [{"product": "C=CC(=C)C(C)COS", "barrier": 272, "reaction_energy": 89, "error": 3}, {"product": "C/C=C(\\C=S)C(C)CO", "barrier": 276, "reaction_energy": -5, "error": 9}, {"product": "C=C(C)/C(=C/C)CSO", "barrier": 315, "reaction_energy": 31, "error": 3}, {"product": "C/C=C1\\CSOC1(C)C", "barrier": 359, "reaction_energy": -9, "error": 3}]}

---

{"reactant": "CSC(C)N(O)C(C)C", "reactions_kj_mol": [{"product": "CSC(C)N=C(C)C.O", "barrier": 263, "reaction_energy": -109, "error": 3, "type": "loss of water"}, {"product": "CS/C(C)=N/C(C)C.O", "barrier": 264, "reaction_energy": -132, "error": 3, "type": "loss of water"}]}

---

{"reactant": "[OH+]=CO[B-](F)(F)F", "reactions_kj_mol": [{"product": "OC(F)OB(F)F", "barrier": 125, "reaction_energy": 64, "error": 2, "type": "[1,3] shift of a group"}, {"product": "F.O=C(O)B(F)F", "barrier": 271, "reaction_energy": 197, "error": 2, "type": "loss of hydrogen fluoride"}, {"product": "FB(F)F.O.[C-]#[O+]", "barrier": 335, "reaction_energy": 81, "error": 2}]}

---

{"reactant": "CC(=O)N1SS1.FC1=CC1S", "reactions_kj_mol": [{"product": "CC(=O)SC1C=C1F.N1SS1", "barrier": 137, "reaction_energy": -20, "error": 3}, {"product": "C=C(O[C@]1(F)C[C@@H]1S)N1SS1", "barrier": 142, "reaction_energy": -119, "error": 3, "type": "addition"}, {"product": "C[C@](O)(S[C@H]1C=C1F)N1SS1", "barrier": 163, "reaction_energy": -33, "error": 3, "type": "addition"}, {"product": "C[C@](O)(S[C@@H]1C=C1F)N1SS1", "barrier": 163, "reaction_energy": -41, "error": 3, "type": "addition"}]}